Substituent effects on [R]C=CC=C with silane (addition), computed (gas phase, electronic energies; relative to separate molecules; lowest routes found; from a machine-learned potential, ±2 kJ/mol)

R = amino: C=C/C=C/N.[SiH4] → NC/C=C\C[SiH3]

| R | barrier relative to R = H (kJ/mol) | reaction energy (kJ/mol) |
|---|---|---|
| H | 0 | -123 |
| fluoro | +5 | -113 |
| propargyl | +3 | -116 |
| cyclobutyl | -1 | -108 |
| oxiranyl | +3 | -111 |
| amino | -3 | -89 |
| acetamido | +15 | -103 |
| 2-oxopropyl | +6 | -119 |
(R = H: 136 kJ/mol)